Calculated reaction path (electronic energies, gas phase; ±0.5 kcal/mol)

C#CSCCOC → C=C=S.C=COC

Start (Å)
C -3.05 -0.40 -1.32
C -2.42 0.44 -0.71
S -1.56 1.65 0.07
C -0.62 0.65 1.26
C 0.42 -0.24 0.62
O 1.40 0.57 0.04
C 2.37 -0.21 -0.64
H -3.61 -1.12 -1.85
H -1.33 0.06 1.84
H -0.15 1.37 1.92
H 0.85 -0.89 1.40
H -0.05 -0.89 -0.13
H 1.90 -0.83 -1.41
H 3.06 0.48 -1.11
H 2.91 -0.85 0.06

Saddle point (Å), 41 kcal/mol above the start
C -1.74 -0.38 -0.97
C -2.29 0.69 -0.53
S -2.04 1.80 0.61
C -0.33 0.87 1.55
C 0.32 -0.09 0.74
O 1.33 0.38 -0.06
C 1.81 -0.58 -0.97
H -1.87 -1.16 -1.69
H -0.81 0.48 2.43
H 0.19 1.81 1.66
H 0.45 -1.10 1.12
H -0.73 -0.48 -0.21
H 1.03 -0.86 -1.68
H 2.64 -0.13 -1.50
H 2.16 -1.48 -0.45

Product (Å), 5 kcal/mol from the start
C -2.21 -0.20 -1.10
C -2.60 0.95 -0.61
S -3.06 2.31 -0.01
C 0.09 0.65 1.79
C 0.84 -0.16 1.05
O 1.72 0.31 0.12
C 2.17 -0.67 -0.80
H -2.72 -0.63 -1.95
H -0.55 0.23 2.54
H 0.13 1.72 1.66
H 0.82 -1.24 1.16
H -1.38 -0.72 -0.64
H 1.36 -0.98 -1.47
H 2.96 -0.22 -1.38
H 2.56 -1.55 -0.28

Bond lengths, start to saddle to product (Å; atoms in order): S3–C4 1.82, 2.17, 3.99; C5–H12 1.10, 1.47, 2.85; C1–H12 3.26, 1.27, 1.08


OCSC#CS → C=O.S=C=CS (loss of formaldehyde)

Start (Å)
O -0.39 -0.53 1.84
C -1.32 0.27 1.18
S -1.68 -0.29 -0.53
C -0.15 -0.09 -1.17
C 0.98 0.00 -1.62
S 2.48 0.33 -2.31
H 0.44 -0.47 1.36
H -2.26 0.19 1.71
H -1.01 1.31 1.11
H 3.00 -0.90 -2.16

Saddle point (Å), 33 kcal/mol above the start
O 0.07 -0.26 1.33
C -1.07 0.27 1.35
S -1.99 0.15 -0.90
C -0.45 0.00 -1.32
C 0.80 -0.15 -1.14
S 2.38 0.10 -1.73
H 0.57 -0.22 0.17
H -1.92 -0.32 1.70
H -1.18 1.35 1.34
H 2.88 -1.09 -1.37

Product (Å), 6 kcal/mol from the start
O -0.12 -0.31 2.04
C -1.17 0.29 2.00
S -1.83 0.08 -1.63
C -0.32 -0.03 -1.29
C 0.96 -0.10 -1.00
S 2.13 0.12 -2.31
H 1.28 -0.23 0.03
H -2.13 -0.22 2.19
H -1.22 1.37 1.78
H 2.52 -1.16 -2.40

Changing bonds at start, saddle and product (Å; atoms numbered as listed): O1–H7 0.96, 1.26, 2.46; C2–S3 1.83, 2.43, 3.70; C5–H7 3.07, 1.33, 1.08